Calculated reaction energies (gas phase, no zero-point energy; relative to the pair in contact; products in contact; from a machine-learned potential)

reactant: C=CCl.[OH-]
product: C=[C-]Cl.O
reaction energy: -5.6 ± 0.3 kcal/mol

reactant: C=CCl.[OH-]
product: C#C.O.[Cl-]
reaction energy: -34.3 ± 0.3 kcal/mol

reactant: C=CCl.[OH-]
product: O.[CH-]=CCl
reaction energy: 0.5 ± 0.3 kcal/mol

reactant: C=CCl.[OH-]
product: C=CO.[Cl-]
reaction energy: -46.4 ± 0.3 kcal/mol

* * *

reactant: C=Cc1cccs1.[OH-]
product: C=Cc1[c-]ccs1.O
reaction energy: 0.4 ± 0.6 kcal/mol

reactant: C=Cc1cccs1.[OH-]
product: C=[C-]c1cccs1.O
reaction energy: 4.2 ± 0.6 kcal/mol

reactant: C=Cc1cccs1.[OH-]
product: O.[CH-]=Cc1cccs1
reaction energy: 7.4 ± 0.6 kcal/mol

* * *

reactant: C=CCC=C.[OH-]
product: C=C[CH-]C=C.O
reaction energy: -16.9 ± 0.2 kcal/mol

reactant: C=CCC=C.[OH-]
product: C=[C-]CC=C.O
reaction energy: 9.3 ± 0.2 kcal/mol

reactant: C=CCC=C.[OH-]
product: O.[CH-]=CCC=C
reaction energy: 10.3 ± 0.3 kcal/mol

reactant: C=CCC=C.[OH-]
product: C=CCC([CH2-])O
reaction energy: 7.8 ± 0.2 kcal/mol

* * *

reactant: C=CCc1ccccc1.[OH-]
product: C=CCc1[c-]cccc1.O
reaction energy: 8.2 ± 0.4 kcal/mol

reactant: C=CCc1ccccc1.[OH-]
product: C=CCc1c[c-]ccc1.O
reaction energy: 9.4 ± 0.5 kcal/mol

reactant: C=CCc1ccccc1.[OH-]
product: C=[C-]Cc1ccccc1.O
reaction energy: 10.3 ± 0.4 kcal/mol

reactant: C=CCc1ccccc1.[OH-]
product: O.[CH-]=CCc1ccccc1
reaction energy: 15.8 ± 0.4 kcal/mol

reactant: C=CCc1ccccc1.[OH-]
product: OC[CH-]Cc1ccccc1
reaction energy: 13.1 ± 0.4 kcal/mol